Easiest reactions found, calculated (gas phase, electronic energies; reactants and products apart; machine-learned potential, ±0.9 kcal/mol)

Reactions of O=C1C=C(OC(F)(F)F)C(=O)N1.c1ccoc1
1. O=C1C=C(OC(F)(F)F)[C@]2(N1)O[C@@H]1C=C[C@H]2O1; ΔE 13.3 kcal/mol, barrier 31.5 kcal/mol  ([4+2] cycloaddition)
2. O=C1NC2=C[C@]1(OC(F)(F)F)[C@H]1OC=C[C@H]1O2; ΔE 66.4 kcal/mol, barrier 70.9 kcal/mol  ([4+2] cycloaddition)
3. O=C1NC2=C[C@]1(OC(F)(F)F)[C@@H]1C=CO[C@@H]1O2; ΔE 58.3 kcal/mol, barrier 71.6 kcal/mol  ([4+2] cycloaddition)

Reactions of N#CC1=CC(=O)NC1=O.c1ccoc1
1. O=C1C=C(C2=N[C@H]3C=C[C@@H]2O3)C(=O)N1; ΔE 8.2 kcal/mol, barrier 31.5 kcal/mol  ([4+2] cycloaddition)
2. O=C1NC(=O)[C@H]2C1=C=N[C@H]1OC=C[C@@H]21; ΔE 22.8 kcal/mol, barrier 36.1 kcal/mol  ([4+2] cycloaddition)
3. O=C1NC(=O)[C@H]2C1=C=N[C@@H]1OC=C[C@H]21; ΔE 21.7 kcal/mol, barrier 36.8 kcal/mol  ([4+2] cycloaddition)
4. N#CC1=CC(=O)N=C1OC1CC=CO1; ΔE 15.6 kcal/mol, barrier 43.0 kcal/mol  (addition)
5. N#CC1=CC(=O)N(C2CC=CO2)C1=O; ΔE -5.7 kcal/mol, barrier 49.0 kcal/mol  (addition)
6. N#C[C@]12C=C(NC1=O)O[C@@H]1C=CO[C@@H]12; ΔE 64.6 kcal/mol, barrier 69.3 kcal/mol  ([4+2] cycloaddition)
7. N#C[C@]12C=C(NC1=O)O[C@@H]1OC=C[C@@H]12; ΔE 60.6 kcal/mol, barrier 70.2 kcal/mol  ([4+2] cycloaddition)
8. N#CC1(c2ccco2)C=C(O)NC1=O; ΔE -2.2 kcal/mol, barrier 87.8 kcal/mol  (addition)

Reactions of COC1=CC(=O)NC1=O.NN
1. COC1=CC(O)(NN)NC1=O; ΔE -2.4 kcal/mol, barrier 34.5 kcal/mol  (addition)
2. COC1(NN)C=C(O)NC1=O; ΔE 3.8 kcal/mol, barrier 66.6 kcal/mol  (addition)
3. COC1=C(O)NC(=O)C1NN; ΔE 12.8 kcal/mol, barrier 70.8 kcal/mol  (addition)

Reactions of CC(=O)C1=CC(=O)NC1=O.NN
1. CC(=O)C1=CC(=O)NC1(O)NN; ΔE -6.8 kcal/mol, barrier 31.3 kcal/mol  (addition)
2. CC(=O)C1=CC(O)(NN)NC1=O; ΔE -4.6 kcal/mol, barrier 35.8 kcal/mol  (addition)
3. C.NNC(=O)C1=CC(=O)NC1=O; ΔE -20.7 kcal/mol, barrier 60.7 kcal/mol
4. CC(=O)C1=C(O)NC(=O)C1NN; ΔE -16.4 kcal/mol, barrier 65.9 kcal/mol  (addition)

Reactions of C=CCC1=CC(=O)NC1=O.NN
1. C=CCC1=CC(=O)NC1(O)NN; ΔE -3.1 kcal/mol, barrier 37.5 kcal/mol  (addition)
2. C=CCC1(NN)CC(=O)NC1=O; ΔE -23.9 kcal/mol, barrier 38.1 kcal/mol  (addition)
3. C=CCC1=C(O)NC(=O)C1NN; ΔE 4.7 kcal/mol, barrier 74.8 kcal/mol  (addition)

Reactions of CC(C)(C)C1=CC(=O)NC1=O.NN
1. CC(C)(C)[C@H]1C(=O)NC(=O)[C@@H]1NN; ΔE -17.1 kcal/mol, barrier 39.8 kcal/mol  (addition)